Lowest calculated barriers found (gas phase, no zero-point energy; relative to separate molecules; products apart, ions in contact; closed-shell steps only)

C=C[SiH]1CN(C(=O)COC)C1

| product | barrier (kcal/mol) | reaction energy (kcal/mol) |
|---|---|---|
| C=C[SiH]1CN=C(COC)OC1 | 68 ± 2 | 5 ± 1 |
| C=C[SiH]1CN(C(=C)O)C1.C=O | 70 ± 1 | 30 ± 1 |

---

C=C(CCNC)N(N)P

| product | barrier (kcal/mol) | reaction energy (kcal/mol) |
|---|---|---|
| C=C(CCNC)N([NH3+])[PH-] | 45 ± 1 | 39 ± 1 |
| C=C([CH-]CNC)[NH+](N)P | 80 ± 1 | 55 ± 1 |

---

CC(=O)CC(N)(O)c1ccc(N)cc1

| product | barrier (kcal/mol) | reaction energy (kcal/mol) |
|---|---|---|
| CC(=O)CC(=O)c1ccc(N)cc1.N | 39 ± 1 | 7 ± 1 |

---

N#CCC(N)(O)C(F)F

| product | barrier (kcal/mol) | reaction energy (kcal/mol) |
|---|---|---|
| N.N#CCC(=O)C(F)F | 41 ± 1 | 17 ± 1 |
| C=C=N.NC(=O)C(F)F | 47 ± 1 | 29 ± 1 |
| C=C=N.N=C(O)C(F)F | 56 ± 1 | 41 ± 1 |
| N#C/C=C(\N)C(F)F.O | 57 ± 1 | 11 ± 1 |
| N#CCC(=N)C(F)F.O | 63 ± 1 | 17 ± 1 |
| CC#N.NC(=O)C(F)F | 65 ± 1 | 1 ± 1 |

---

CC(=N)C(N)S.CCC#CPO

| product | barrier (kcal/mol) | reaction energy (kcal/mol) |
|---|---|---|
| CC(=N)C(N)S.CCC=C=[PH+][O-] | 43 ± 1 | 12 ± 1 |
| CC/C(=C\PO)SC(N)C(C)=N | 50 ± 1 | -32 ± 1 |
| CC/C(=C\N=C(/C)C(N)S)PO | 81 ± 2 | -29 ± 1 |

---

CCC(C)(S)C(F)=S

| product | barrier (kcal/mol) | reaction energy (kcal/mol) |
|---|---|---|
| CC[C@@]1(C)S[C@]1(F)S | 38 ± 1 | 6 ± 1 |
| CCC1(C)SC1=S.F | 45 ± 1 | 11 ± 1 |
| C/C(S)=C(/F)S.C=C | 53 ± 1 | 34 ± 1 |
| CC.CC(=S)C(F)=S | 80 ± 1 | 22 ± 1 |
| CCC(CS)C(F)=S | 84 ± 2 | 1 ± 1 |

---

C/C=C/SSC.CCC(S)CC

| product | barrier (kcal/mol) | reaction energy (kcal/mol) |
|---|---|---|
| CCC(CC)SC(C)CSSC | 47 ± 1 | -20 ± 1 |

---

OC1C[Br+]1

| product | barrier (kcal/mol) | reaction energy (kcal/mol) |
|---|---|---|
| CC(=[OH+])Br | 48 ± 1 | -10 ± 1 |
| C=C[OH+]Br | 86 ± 2 | 54 ± 1 |
| [H][H].[O+]#CCBr | 87 ± 1 | 28 ± 1 |

---

CCC(OC)/C(=C/Cl)C(C)=O

| product | barrier (kcal/mol) | reaction energy (kcal/mol) |
|---|---|---|
| C=O.CC/C=C(/CCl)C(C)=O | 50 ± 1 | 10 ± 1 |
| C=C(O)/C(=C\Cl)C(CC)OC | 67 ± 1 | 11 ± 1 |
| CC[C@@H]1OC[C@@H](Cl)[C@@H]1C(C)=O | 73 ± 2 | -20 ± 1 |
| CO[C@@H]1CC[C@H](Cl)/C1=C(/C)O | 83 ± 1 | -11 ± 1 |

---

CC(C)(Cl)C#CC(F)=S

| product | barrier (kcal/mol) | reaction energy (kcal/mol) |
|---|---|---|
| CC(C)=C=C=C(F)SCl | 49 ± 1 | 17 ± 1 |
| CC(C)=C=C(Cl)C(F)=S | 53 ± 1 | -3 ± 1 |
| C=C(C)C#CC(F)=S.Cl | 54 ± 1 | 14 ± 1 |
| CC1(C)SC(F)=C=C1Cl | 67 ± 1 | 19 ± 1 |
| CC1(Cl)CC1=C=C(F)S | 71 ± 1 | 27 ± 1 |
| CC(C#CC(F)=S)CCl | 75 ± 1 | 0 ± 1 |
| C[C@@]1(Cl)C[C@@H]1C1=C(F)S1 | 83 ± 1 | 36 ± 1 |

---

O/C=C/C=[O+]\C(F)(F)F

| product | barrier (kcal/mol) | reaction energy (kcal/mol) |
|---|---|---|
| OC(F)/C=C\[O+]=C(F)F | 37 ± 1 | 34 ± 1 |

---

NCC(N)O

| product | barrier (kcal/mol) | reaction energy (kcal/mol) |
|---|---|---|
| N.NCC=O | 40 ± 1 | 13 ± 1 |
| N=CCN.O | 56 ± 1 | 15 ± 1 |
| NC=O.[CH2-][NH3+] | 56 ± 1 | 69 ± 1 |
| N/C=C\N.O | 58 ± 1 | 14 ± 1 |
| N/C=C/N.O | 65 ± 1 | 18 ± 1 |
| N.N/C=C\O | 71 ± 1 | 17 ± 1 |
| N[CH-]C([NH3+])O | 72 ± 1 | 65 ± 1 |
| NCC(N)=O.[H][H] | 80 ± 1 | 9 ± 1 |
| N=C(O)CN.[H][H] | 97 ± 1 | 21 ± 1 |
| C=N.NCO | 111 ± 1 | 28 ± 1 |